Easiest reactions found, calculated (gas phase, no zero-point energy; products apart; machine-learned potential, ±0.8 kcal/mol)

reactant: COC(O)(CCCO)N(C)C
product: CNC.COC(=O)CCCO
reaction energy: -4.9 kcal/mol
barrier: 36.0 kcal/mol

reactant: COC(O)(CCCO)N(C)C
product: C=CC(O)(OC)N(C)C.CO
reaction energy: 26.4 kcal/mol
barrier: 86.9 kcal/mol

reactant: COC(O)(CCCO)N(C)C
product: CCOC(O)(CCCO)NC
reaction energy: -9.9 kcal/mol
barrier: 106.9 kcal/mol